Isomers by computed energy, kJ/mol (electronic energies, gas phase; best shapes found; machine-learned potential, ±2 kJ/mol)

| isomer | energy |
|---|---|
| C#C[C@@]1(C)CC[C@@H]1C=O | 0 |
| C#CC(C)(C=C)/C=C\O | 39 |
| CC1=C=CO/C=C/CC1 | 75 |

| isomer | energy |
|---|---|
| CC(=O)C(O)ON=O | 0 |
| CC(=O)C(O)[N+](=O)[O-] | 11 |
| CC(O)(C=O)ON=O | 17 |
| CC(=O)/C(O)=[N+](/[O-])O | 30 |
| C=C(O)C(O)[N+](=O)[O-] | 59 |

| isomer | energy |
|---|---|
| CC(=O)C(O)C(=O)CS | 0 |
| C/C(O)=C(\O)C(=O)CS | 2 |
| CC(=O)/C(O)=C(\O)CS | 5 |
| C=C(O)C(O)C(=O)CS | 56 |
| CC(=O)[C@@H]1O[C@@]1(O)CS | 73 |
| C[C@@]1(O)O/C(=C/S)[C@H]1O | 102 |
| C=C1O[C@@](O)(CS)[C@H]1O | 109 |

| isomer | energy |
|---|---|
| NNC(=S)Cl | 0 |
| N/N=C(/S)Cl | 27 |
| NC1(Cl)NS1 | 32 |
| NN[C]SCl | 109 |
| SC1(Cl)NN1 | 116 |
| N=[NH+]C([S-])Cl | 171 |